Easiest reactions found, calculated (gas phase, no zero-point energy; products apart; machine-learned potential)

{"reactant": "BrC1CN1", "reactions_ev": [{"product": "C=[NH+][CH-]Br", "reaction_energy": 0.91, "barrier": 1.86, "error": 0.01, "type": "ring opening"}, {"product": "Br.C1=NC1", "reaction_energy": 1.14, "barrier": 1.95, "error": 0.02, "type": "loss of hydrogen bromide"}, {"product": "N=CCBr", "reaction_energy": -0.77, "barrier": 2.08, "error": 0.09}, {"product": "C/N=C/Br", "reaction_energy": -0.54, "barrier": 2.59, "error": 0.01}, {"product": "C=NCBr", "reaction_energy": -0.55, "barrier": 3.17, "error": 0.01}]}

{"reactant": "C[C@@H]1NCO[C@H]1C(=N)N=O", "reactions_ev": [{"product": "C=N[C@@H](C)[C@@H](O)C(=N)N=O", "reaction_energy": 0.32, "barrier": 2.29, "error": 0.09}, {"product": "CC1=COCN1.N=C=NO", "reaction_energy": 0.81, "barrier": 2.38, "error": 0.09}, {"product": "CC1[NH2+]CO/C1=C(/[NH-])N=O", "reaction_energy": 2.46, "barrier": 3.48, "error": 0.09, "type": "hydrogen shift"}, {"product": "CC1NCO/C1=C(/N)N=O", "reaction_energy": -0.27, "barrier": 3.57, "error": 0.09, "type": "[1,3] hydrogen shift"}]}

{"reactant": "COP1=CC=1C(C)(C)Cl", "reactions_ev": [{"product": "COP(Cl)C=C=C(C)C", "reaction_energy": -0.78, "barrier": 1.62, "error": 0.03}, {"product": "C=O.CC(C)(Cl)C1=PC1", "reaction_energy": 1.3, "barrier": 2.01, "error": 0.03, "type": "loss of formaldehyde"}, {"product": "C=O.CC(C)(Cl)C1C=P1", "reaction_energy": 1.36, "barrier": 2.08, "error": 0.03, "type": "loss of formaldehyde"}, {"product": "COP(Cl)C1=CC1(C)C", "reaction_energy": 0.15, "barrier": 2.69, "error": 0.03}, {"product": "COP1/C(=C/Cl)C1(C)C", "reaction_energy": 0.17, "barrier": 3.04, "error": 0.09}]}